Lowest calculated barriers found (gas phase, no zero-point energy; relative to the pair in contact; products in contact; closed-shell steps only; machine-learned potential)

reaction, barrier, reaction energy (kJ/mol)
CSC(=O)Cc1ccc(C)cc1.[Br-]>>CBr.Cc1ccc(CC(=O)[S-])cc1,265 ± 4,+69 ± 4
COCC(=O)SC.[Br-]>>CBr.CSC(=O)C[O-],151 ± 2,+133 ± 2
COCC(=O)SC.[Br-]>>COC([O-])(CBr)SC,172 ± 2,+118 ± 3
COCC(=O)SC.[Br-]>>CBr.COCC(=O)[S-],289 ± 2,+84 ± 2
COCC(=O)SC.[Br-]>>C=O.CSC(C)=O.[Br-],320 ± 9,+25 ± 2
COCC(=O)SC.[Br-]>>Br.CSC(=O)C=O.[CH3-],328 ± 9,+318 ± 9
CSC(=O)CNC(C)=O.[Br-]>>CBr.CC(=O)NCC(=O)[S-],255 ± 3,+53 ± 3
CSC(=O)CNC(C)=O.[Br-]>>CC(=N)[O-].CSC(=O)CBr,339 ± 3,+179 ± 3